Isomers by computed energy, kcal/mol (gas phase, electronic energies; best shapes found; ±0.3 kcal/mol)

isomer,energy
N=C(N)SS,0.0
NC(=S)NS,2.7
N/C(S)=N\S,15.0
N=C(S)NS,18.3
[NH3+]/C([S-])=N/S,28.3
NC1(S)NS1,29.6
N=C([S-])[NH2+]S,35.3
[NH3+]C1([S-])NS1,47.8

---

isomer,energy
BC[SiH]=S,0.0
BC1[SiH2]S1,11.1
[BH2-]1C2[SH+][SiH]12,34.9
[SiH3][BH2-]C#[S+],35.3